Isomers by computed energy, kcal/mol (gas phase, electronic energies; best shapes found; ±1.1 kcal/mol)

| isomer | energy |
|---|---|
| COP(=O)(OC)OCC(=O)OCS(C)(=O)=O | 0.0 |
| COP(=O)(OC)O/C=C(\O)OCS(C)(=O)=O | 22.3 |
| C=S1(=O)COC(O)(COP(=O)(OC)OC)O1 | 50.5 |